[1,2] hydrogen shift, calculated (gas phase, electronic energies; closed-shell steps only; machine-learned potential)

(barrier; kJ/mol)
CCC1(CN)ONCN1O>>CCC1(CN)ONC[NH+]1[O-]  219 ± 3
OC1=C(Cl)SC1>>OC1[CH-][S+]=C1Cl  277 ± 2
Cc1cccs1>>CC1=CC[C]S1  284 ± 2
CC[C@]1(C)O[C@@H]1C=O>>CCC1(C)[OH+]/C1=C/[O-]  288 ± 1
CC[C@]1([C@H](N)Cl)CN1>>CC[C@]1([C@H](N)Cl)[CH-][NH2+]1  289 ± 2
S=C1NCN=C1Br>>[S-]C1=C(Br)N=C[NH2+]1  295 ± 2
[SiH3]c1cccs1>>[SiH2-]C1C=CC=[S+]1  296 ± 2
[SiH3]c1ccc(C2CO2)s1>>[SiH3]c1ccc(C2[CH-][OH+]2)s1  301 ± 3
COc1ccc(-c2ccc(C3CO3)s2)cc1>>COc1ccc(-c2ccc(C3[CH-][OH+]3)s2)cc1  302 ± 5
CC1(C)CN=CC(N)=N1>>CC1(C)CN[C]C(N)=N1  332 ± 3
CC(=O)Cc1ccc(NC(C)=O)s1>>CC(=O)CC1=[S+]/C(=N/C(C)[O-])C=C1  334 ± 4
FC(F)(F)Oc1cccs1>>FC(F)(F)OC1=[SH]#CC=C1  384 ± 3